Loss of hydrogen cyanide: 8 computed examples (gas phase, no zero-point energy; products apart; closed-shell steps only; machine-learned potential, ±3 kJ/mol)

(reaction energy; kJ/mol)
C=NOC(=C)C(C)Cl>>C#N.CC(=O)C(C)Cl  -162
C[SiH](C)C(C)(C#CCl)C=N>>C#N.CC(=C=CCl)[SiH](C)C  +3
C=NC(C)(Cl)C=N>>C#N.C/C(Cl)=C\N  +26
CCOC/C(C)=C/OC#N>>C#N.C=C(C=O)COCC  -3
CCOC/C(C)=C/OC#N>>C#N.C[C@H]1OC[C@@]1(C)C=O  +3
CCOC/C(C)=C/OC#N>>C#N.CCOCC(C)=C=O  +11
C[SiH](C)C(C)(C#CCl)C=N>>C#N.CC(C#CCl)[SiH](C)C  +41
CCCC(C=N)CCO>>C#N.CCCCCCO  +42